Calculated reactions, lowest barriers found (gas phase, no zero-point energy; relative to the pair in contact; products in contact; from a machine-learned potential)

C#Cc1cccs1.[O-]O

| product | barrier (kcal/mol) | reaction energy (kcal/mol) | kind |
|---|---|---|---|
| C#Cc1c[c-]cs1.OO | 2.0 ± 0.6 | -0.5 ± 0.7 | hydrogen transfer between molecules |
| C#Cc1[c-]ccs1.OO | 2.8 ± 0.6 | +0.5 ± 0.6 | hydrogen transfer between molecules |
| [CH-]=C(OO)c1cccs1 | 5.1 ± 0.6 | -9.7 ± 0.6 | addition |

---

C#Cc1ccncc1.[OH-]

| product | barrier (kcal/mol) | reaction energy (kcal/mol) | kind |
|---|---|---|---|
| C#CC1=C=C[N-]C=C1.O | 1.9 ± 0.7 | -2.2 ± 0.7 | hydrogen transfer between molecules |
| OC=C=C1C=C[N-]C=C1 | 6.6 ± 0.6 | -26.1 ± 0.6 | addition |
| [CH-]=C(O)c1ccncc1 | 6.9 ± 0.6 | -18.5 ± 0.6 | addition |

---

C#CCC.[OH-]

| product | barrier (kcal/mol) | reaction energy (kcal/mol) | kind |
|---|---|---|---|
| C#C[CH-]C.O | 3.0 ± 0.2 | -3.2 ± 0.2 | hydrogen transfer between molecules |
| [CH-]=C(O)CC | 11.7 ± 0.2 | -7.4 ± 0.2 | addition |

---

C#Cc1ccc(F)cc1.[OH-]

| product | barrier (kcal/mol) | reaction energy (kcal/mol) | kind |
|---|---|---|---|
| C#Cc1c[c-]c(F)cc1.O | 0.6 ± 0.7 | -5.2 ± 0.7 | hydrogen transfer between molecules |
| C#Cc1[c-]cc(F)cc1.O | 3.3 ± 0.7 | -0.5 ± 0.7 | hydrogen transfer between molecules |
| O/C=[C-]\c1ccc(F)cc1 | 9.7 ± 0.7 | -17.4 ± 0.7 | addition |